Calculated reactions, lowest barriers found (electronic energies, gas phase; relative to separate molecules; from a machine-learned potential, ±0.04 eV)

{"reactant": "C=C=C=CC=O.O=C(F)C1=CNO1", "reactions_ev": [{"product": "C=C1/C(=C/C=O)[C@@]2(C(=O)F)ON[C@@H]12", "barrier": 1.12, "reaction_energy": -1.62, "type": "[2+2] cycloaddition"}, {"product": "O=C[C@@H]1C#CC[C@@]2(C(=O)F)ON[C@@H]12", "barrier": 1.42, "reaction_energy": -0.49, "type": "[4+2] cycloaddition"}]}